Computed reactions, easiest found (electronic energies, gas phase; products apart; from a machine-learned potential)

From CCCC(C)CC(O)O

| product | barrier (eV) | reaction energy (eV) |
|---|---|---|
| CCCC(C)CC=O.O | 2.06 ± 0.02 | 0.44 ± 0.02 |
| CCCC(C)/C=C/O.O | 3.11 ± 0.02 | 0.82 ± 0.02 |
| CCCC(C)C.O=CO | 3.55 ± 0.02 | 0.03 ± 0.02 |
| C.C=CC(C)CC(O)O | 4.20 ± 0.09 | 0.91 ± 0.02 |